Calculated reactions, lowest barriers found (electronic energies, gas phase; products apart; closed-shell steps only; from a machine-learned potential)

Reactions of C/N=C1\N[C@@H]2N(C)[C@]12C
→ CN=C=C(C)N(C)C=N: Ea = 33.3 ± 0.6 kcal/mol, ΔE -12.5 ± 0.6 kcal/mol
→ C/N=c1\[nH]c[n+](C)[c-]1C: Ea = 38.5 ± 2.1 kcal/mol, ΔE -22.2 ± 0.6 kcal/mol  (ring opening)
→ C/N=C1\N=CC1(C)NC: Ea = 52.2 ± 0.7 kcal/mol, ΔE -11.1 ± 0.6 kcal/mol
→ C=NC1NC(NC)=C1C: Ea = 59.3 ± 0.6 kcal/mol, ΔE -6.8 ± 0.6 kcal/mol
→ C/N=C1\[N-]C[N+](C)=C1C: Ea = 88.7 ± 0.7 kcal/mol, ΔE -17.9 ± 0.6 kcal/mol

---

Reactions of C/C=C(/N)CSP(C)CS
→ C[C@@H]1SCP(C)SC[C@@H]1N: Ea = 65.2 ± 0.7 kcal/mol, ΔE -9.8 ± 0.7 kcal/mol
→ CCC(=N)CSP(C)CS: Ea = 66.1 ± 0.7 kcal/mol, ΔE -1.8 ± 0.7 kcal/mol  ([1,3] hydrogen shift)
→ C/C=C(/N)CSPC.C=S: Ea = 67.8 ± 0.7 kcal/mol, ΔE 34.4 ± 0.7 kcal/mol
→ C/C=C(/N)CSP(S)CC: Ea = 79.4 ± 0.7 kcal/mol, ΔE -9.3 ± 0.7 kcal/mol

---

Reactions of O=c1soc2c1BCNS2
→ Bc1c(SN=C)osc1=O: Ea = 57.8 ± 0.7 kcal/mol, ΔE 27.8 ± 0.7 kcal/mol
→ O=C1SOC2=S=NCBC12: Ea = 58.5 ± 0.7 kcal/mol, ΔE 45.1 ± 0.7 kcal/mol  ([1,4] hydrogen shift)
→ C=[NH+]Bc1c([S-])osc1=O: Ea = 68.3 ± 2.1 kcal/mol, ΔE -10.6 ± 0.8 kcal/mol
→ O=c1soc2c1BC[NH+]2[S-]: Ea = 74.4 ± 2.1 kcal/mol, ΔE 28.1 ± 0.7 kcal/mol  ([1,2] shift of a group)
→ CB1NSc2osc(=O)c21: Ea = 88.1 ± 0.8 kcal/mol, ΔE -41.6 ± 0.7 kcal/mol

---

Reactions of F[C@@]1(Cl)O[C@@H]2C[C@@H]2S1
→ C=CC=S.O=C(F)Cl: Ea = 43.6 ± 0.6 kcal/mol, ΔE -2.2 ± 0.6 kcal/mol
→ FC1=[S+][CH-]CC(Cl)O1: Ea = 61.8 ± 0.6 kcal/mol, ΔE 27.4 ± 0.6 kcal/mol
→ C=C1CSC(F)(Cl)O1: Ea = 65.5 ± 0.6 kcal/mol, ΔE -13.4 ± 0.6 kcal/mol
→ O=C(F)S[C@H]1C[C@H]1Cl: Ea = 66.3 ± 0.6 kcal/mol, ΔE -17.8 ± 0.6 kcal/mol
→ CC1=COC(F)(Cl)S1: Ea = 67.7 ± 0.6 kcal/mol, ΔE -15.9 ± 0.6 kcal/mol
→ OC(F)(Cl)SC1C=C1: Ea = 81.4 ± 0.6 kcal/mol, ΔE 29.9 ± 0.6 kcal/mol
→ FC(S)(Cl)OC1C=C1: Ea = 81.8 ± 0.6 kcal/mol, ΔE 36.4 ± 0.6 kcal/mol
→ O=C(Cl)S[C@H]1C[C@H]1F: Ea = 83.5 ± 0.6 kcal/mol, ΔE -9.8 ± 0.6 kcal/mol

---

Reactions of COC(CN)C(C)=C=O
→ CO[C@@H]1CNC(=O)[C@@H]1C: Ea = 45.2 ± 0.6 kcal/mol, ΔE -34.8 ± 0.6 kcal/mol
→ COC(=O)/C(C)=C\CN: Ea = 46.5 ± 0.6 kcal/mol, ΔE -23.9 ± 0.6 kcal/mol  ([1,3] shift of a group)
→ C/C(C=O)=C\CN.C=O: Ea = 52.6 ± 0.7 kcal/mol, ΔE 11.1 ± 0.6 kcal/mol  (loss of formaldehyde)

---

Reactions of N#CC(=S)C1CCC1
→ N#CC(S)=C1CCC1: Ea = 60.9 ± 0.6 kcal/mol, ΔE -1.4 ± 0.6 kcal/mol  ([1,3] hydrogen shift)
→ C1=CCC1.N#CC=S: Ea = 67.2 ± 0.6 kcal/mol, ΔE 35.8 ± 0.6 kcal/mol
→ C1=CCC1.N=C=C=S: Ea = 78.8 ± 0.6 kcal/mol, ΔE 68.9 ± 2.1 kcal/mol
→ N=C1C(=S)[C@@H]2CC[C@H]12: Ea = 82.9 ± 2.1 kcal/mol, ΔE 17.2 ± 0.6 kcal/mol
→ C=CC(C)C(=S)C#N: Ea = 83.3 ± 2.1 kcal/mol, ΔE -2.8 ± 0.6 kcal/mol

---

Reactions of C=CP1CC=C=N[C@@H]1[C@H]1CN1
→ C=CP1CC=C=NC1/C=[NH+]/[CH2-]: Ea = 48.7 ± 0.8 kcal/mol, ΔE 19.5 ± 0.8 kcal/mol  (ring opening)
→ C=CP1CC=C=N/C1=C\CN: Ea = 60.5 ± 0.8 kcal/mol, ΔE -11.1 ± 0.8 kcal/mol
→ C=CP1CC=C=NC1C(C)=N: Ea = 63.5 ± 2.1 kcal/mol, ΔE -20.0 ± 0.8 kcal/mol
→ C=CP1CC=C=NC1/C=N/C: Ea = 67.9 ± 0.8 kcal/mol, ΔE -10.4 ± 0.8 kcal/mol

---

Reactions of C=COC(C)SSCC
→ C=CSSCC.CC=O: Ea = 46.9 ± 0.6 kcal/mol, ΔE 9.0 ± 0.6 kcal/mol  (loss of acetaldehyde)
→ C=CO.C=CSSCC: Ea = 64.5 ± 0.7 kcal/mol, ΔE 18.3 ± 0.6 kcal/mol
→ C=C.CCSSC(C)=O: Ea = 94.4 ± 0.7 kcal/mol, ΔE 0.8 ± 0.6 kcal/mol  (loss of ethylene)